Easiest reactions found, calculated (gas phase, electronic energies; relative to separate molecules; closed-shell steps only; from a machine-learned potential, ±0.7 kcal/mol)

# C=CC(=C)C.NCC1CO1
→ C/C=C(/C)C[C@H]1O[C@@H]1CN: barrier 58.0 kcal/mol; energy change -24.5 kcal/mol  (addition)
→ C=C(C)[C@H](C)NC[C@H]1CO1: barrier 58.3 kcal/mol; energy change -15.0 kcal/mol  (addition)